Computed reactions and barriers (electronic energies, gas phase; reactants and products apart; closed-shell steps only)

C[C:1]#[C:2]CNP.N[NH:4]C(O)=[NH:3]>>C/[C:1](=[CH:2]\CNP)[NH:3]/C(O)=[N:4]\N
broken N4–H5; formed C1–N3, C2–H5
activation energy 180 ± 3 kJ/mol   ΔE -123 ± 3 kJ/mol

CC#CCN[PH2:1].N=[C:2](O)[NH:3]N>>CC#CCN[PH:1][NH:3]N.N=[CH:2]O
broken P1–H4, C2–N3; formed P1–N3, H4–C2
activation energy 255 ± 3 kJ/mol   ΔE -12 ± 3 kJ/mol

CC(C(Cl)=[S:4])=[S:3].CPN(C)[CH:1]=[O:2]>>CPN(C)[CH:1]1[O:2][S:3]C(C)=C(Cl)[S:4]1
formed C1–S4, O2–S3
activation energy 73 ± 4 kJ/mol   ΔE +11 ± 4 kJ/mol

CN(C=O)[PH:1]C.C[C:2](=[S:3])[C:4](Cl)=[S:5]>>CN(C=O)[P:1](C)[S:3][C@:2]1(C)[C@@H:4](Cl)[S:5]1
broken P1–H6; formed P1–S3, H6–C4, C2–S5
activation energy 118 ± 9 kJ/mol   ΔE -165 ± 4 kJ/mol